Ring opening: 13 computed examples (gas phase, electronic energies)

(barrier, reaction energy; kJ/mol)
- C=C(CC)O[C@](F)(Br)[C@@H]1CN1 → C=C(CC)OC(F)(Br)/C=[NH+]/[CH2-]: 199 ± 3, 78 ± 3
- O=C(S)C1(O)CS1 → C=[S+]/C(O)=C(\[O-])S: 223 ± 9, 142 ± 2
- CC1=NC(C#CCO)[SiH2]1 → CC(=[SiH2])/N=C/C#CCO: 131 ± 3, 90 ± 3
- NOC1=CCC1=O → C=CC(=C=O)ON: 136 ± 2, 42 ± 2
- C[C@H]1S[C@]1(Cl)C=O → C/C=[S+]\C(Cl)=C/[O-]: 194 ± 2, 127 ± 2
- CSC1=C(C)CC1N → C=C(C)/C(=C/N)SC: 102 ± 2, -48 ± 2
- C=C1CC2CC(C#N)=C2C1=O → C=C(C#N)C1=CCC(=C)C1=O: 104 ± 3, -120 ± 3
- C[C@H]1C(N)=N[C@@H]1Cl → C/C=C(N)/N=C/Cl: 134 ± 2, 18 ± 2
- CC1(C)C=NC1OCN → CC(C)=C/N=C/OCN: 122 ± 3, -74 ± 3
- CC1(Br)N=CN1N → C/C(Br)=N\C=N\N: 78 ± 2, -55 ± 2
- C=NC1=C(O[C@H](C)Cl)[C@H]1CC → C=N/C([C]OC(C)Cl)=C/CC: 116 ± 3, 66 ± 3
- CC1(C2=C(Br)CC2)CN1 → C=[NH+][C-](C)C1=C(Br)CC1: 175 ± 3, 41 ± 3
- CC1(Br)N=CN1N → C/C(Br)=N/C=N/N: 77 ± 2, -76 ± 2